Calculated relative energies of isomers, kJ/mol (electronic energies, gas phase; best shapes found; machine-learned potential, ±1.8 kJ/mol)

N#CS/C=C\Br < C=C(Br)SC#N < Br/C=C\C1=NS1 < N=C=[S+]/[C-]=C\Br
0, 6, 126, 289

C=CC[SiH](NC)OC < C=C[SiH](CNC)OC < CO[SiH]1[CH-]C[NH+](C)C1
0, 102, 248